Calculated relative energies of isomers, kJ/mol (gas phase, no zero-point energy; best shapes found; ±2 kJ/mol)

CC1=CC(=N)P(S)C(C)ON1  0
C/C(=C/C#N)NOC(C)PS  9
C/C1=C/C(=N)SPC(C)ON1  34
C/C(C=C=N)=N\OC(C)PS  69

CC(C)=C(F)C=O  0
C=C(C)/C(F)=C/O  25
CC1=C(F)C(O)C1  69
C[C@H]1C[C@@H]2O[C@]12F  117
C[C@]12C[C@@H]1[C@]2(O)F  119
CC1=C(C(O)F)C1  146